Isomers by computed energy, eV (gas phase, no zero-point energy; best shapes found; from a machine-learned potential)

isomer,energy
C/C=N/CC(=C=O)NC,0.00
C=NC(C)OC#CNC,1.58 ± 0.03
C=NC(C)O[C]/C=N\C,2.44 ± 0.03

isomer,energy
O=C(CF)CCl,0.00
O=CC(F)CCl,0.07 ± 0.02
OC(F)/C=C/Cl,0.11 ± 0.02
F[C@@H]1C[C@H](Cl)O1,0.35 ± 0.02
F[C@H]1OC[C@H]1Cl,0.58 ± 0.02
F[C@H]1O[C@H]1CCl,0.70 ± 0.02

isomer,energy
CC12CCCC1=CCO2,0.00
C=C/C(C)=C(\C)CC=O,0.44 ± 0.02
C=C/C(C)=C(/C)CC=O,0.47 ± 0.02
C=C(CC=O)/C(C)=C\C,0.50 ± 0.02
C=CC1(C)OCCC1=C,0.56 ± 0.02
C=C1C[C@H]2O[C@]1(C)[C@@H]2C,0.86 ± 0.02
C=CC(=C)C(=C)CCO,0.99 ± 0.02
C=C=C(C)C(=C)CCO,1.31 ± 0.02

isomer,energy
O=C1CSSC1=O,0.00
O=C1SS/C1=C/O,0.28 ± 0.02
O=CC1SSC1=O,0.36 ± 0.02
O=C1OCC12SS2,0.73 ± 0.02
O=C1SSC12CO2,1.25 ± 0.02
[O-]C1=C2CO[S+]2S1,2.57 ± 0.03
O=C(S[S-])C1=[O+]C1,3.23 ± 0.09

isomer,energy
CC1=NCCC1(N)ON,0.00
CC/N=C(\C)C(=N)ON,0.36 ± 0.03
C/C(=C(/N)ON)N1CC1,1.74 ± 0.03

isomer,energy
C=C1[C@H](CBr)CS[Si@H]1C,0.00
C=C(CBr)C(=C)[SiH](C)S,0.53 ± 0.03
C=C(CBr)[C@]1(C)S[Si@@H]1C,0.66 ± 0.03
C=C(CBr)[C@]1(C)S[Si@H]1C,0.69 ± 0.03
C[SiH](S)C1=C(CBr)CC1,0.74 ± 0.03
C=C(CBr)/C(C)=[Si](/C)S,1.32 ± 0.03